Calculated barriers (gas phase, electronic energies; ±2 kJ/mol)

**CC1=C(O)COC1Br**

| product | barrier (kJ/mol) |
|---|---|
| C=C(O)C(C)(Br)C=O | 221 |
| C=C1C(=O)COC1Br.[H][H] | 267 |
| C[C@@H]1C(=O)CO[C@@H]1Br | 292 |
| COC(Br)C(C)=C=O | 374 |